Loss of ethylene, calculated (gas phase, electronic energies; products apart; closed-shell steps only; from a machine-learned potential, ±0.03 eV)

(reaction energy, barrier; eV)
CCC(=O)/N=C1/CN1 | C=C.O=C=NC1CN1 | +0.54 | 2.38
CCCC(=O)[C@@H](C)[C@@H](C)[SiH3] | C=C.C=C(O)[C@@H](C)[C@@H](C)[SiH3] | +1.60 | 2.72
CCCC(=O)C(O)CF | C=C.C=C(O)C(O)CF | +1.72 | 2.74
CCC(C=O)(CCCl)/N=C/O | C=C.O=C/C(CCCl)=N\CO | +1.72 | 2.86
CC[C@@]1(O)C(N)=CN[C@@H]1[SiH3] | C=C.NC1=C(O)C([SiH3])NC1 | +1.34 | 2.87
CCN(CC)OCS | C=C.CCNOCS | +1.01 | 3.32